Computed reactions, easiest found (gas phase, electronic energies; relative to separate molecules)

From CC1=NC(O)C1.N#C/C=[BH-]\C#[O+]

| product | barrier (kcal/mol) | reaction energy (kcal/mol) |
|---|---|---|
| CC1=NC(OC(=O)BC=C=N)C1 | 15.2 ± 0.9 | -11.6 ± 0.8 |
| CC1([BH-](C#[O+])CC#N)CC(O)=N1 | 33.7 ± 2.2 | -36.4 ± 0.9 |